Lowest calculated barriers found (gas phase, no zero-point energy; reactants and products apart; closed-shell steps only; from a machine-learned potential)

reaction, barrier, reaction energy (kcal/mol)
BrCCCCBr.FC1=NOCO1>>OCO/C(F)=N/C(CBr)CCBr  54.1 ± 2.2  -53.5 ± 0.8
BrCCCCBr.FC1=NOCO1>>F[C@]1([C@H](CBr)CCBr)NOCO1  82.5 ± 0.8  -19.0 ± 0.8
CC(O)(CN)[SiH2]CO>>C[Si@H](O)[C@@](C)(O)CN  60.0 ± 0.6  -54.7 ± 0.6
CC(O)(CN)[SiH2]CO>>C=C(CN)[SiH2]CO.O  64.1 ± 0.6  +9.1 ± 0.6
CC(O)(CN)[SiH2]CO>>C.NCC(=O)[SiH2]CO  85.2 ± 0.6  +10.5 ± 0.6
CC(O)(CN)[SiH2]CO>>CC(=O)[SiH2]CO.CN  92.6 ± 0.6  +17.1 ± 0.6
CO/C(=C/C(=S)OF)[SiH](N)O>>CO/C(=C/C(=O)F)[Si](N)(O)S  22.5 ± 2.1  -121.0 ± 0.8
CO/C(=C/C(=S)OF)[SiH](N)O>>CO[C@H]1C=C(OF)S[Si@@]1(N)O  28.8 ± 0.8  -23.5 ± 0.8
C[C@H]1[C@@H](O[C@H](C)O)N1C>>CC=O.C[C@H]1[C@@H](O)N1C  48.2 ± 0.6  +14.0 ± 0.6
C[C@H]1[C@@H](O[C@H](C)O)N1C>>C=N[C@@H](C)CO[C@H](C)O  58.4 ± 0.6  -10.4 ± 0.6
C[C@H]1[C@@H](O[C@H](C)O)N1C>>C=CO[C@@H]1[C@H](C)N1C.O  75.5 ± 0.6  +20.8 ± 0.6
C[C@H]1[C@@H](O[C@H](C)O)N1C>>C.C[C@H]1[C@@H](OC=O)N1C  92.2 ± 0.6  +2.4 ± 0.6
C=C(O)C(C)N=O>>C/C=C(\O)CN=O  26.6 ± 2.1  +0.3 ± 0.5
C=C(O)C(C)N=O>>C/C=N/O.C=C=O  31.7 ± 0.5  0.0 ± 0.5
C=C(O)C(C)N=O>>CC1=NOCC1O  59.6 ± 0.5  -24.4 ± 0.5
C=C(O)C(C)N=O>>C=C(O)/C(C)=N\O  62.3 ± 0.5  -19.4 ± 0.5
C=C1NC1OC.CCC(=N)CBr>>CC[C@H](CBr)NCC1=N[C@@H]1OC  38.2 ± 0.8  -19.6 ± 0.8
NC1NC(F)=C(CF)[SiH2]1>>[NH3+]C1[N-]C(F)=C(CF)[SiH2]1  42.3 ± 0.6  +30.5 ± 0.6
NC1NC(F)=C(CF)[SiH2]1>>N=C[SiH2]/C(CF)=C(\N)F  52.7 ± 0.7  +10.0 ± 0.6
NC1NC(F)=C(CF)[SiH2]1>>N[C@H]1N=C(F)[C@H](CF)[SiH2]1  81.2 ± 0.6  -2.5 ± 0.6
C=C(C)C(C)(N)CCC>>C=C(C)C(=C)CCC.N  71.8 ± 0.6  +13.1 ± 0.6
C=C(C)C(C)(N)CCC>>C=C(C)/C(C)=C\CC.N  73.9 ± 0.6  +14.1 ± 0.6
C=C(C)C(C)(N)CCC>>CCCC(C)(N)C1CC1  79.5 ± 2.1  +8.7 ± 0.6
C=C(C)C(C)(N)CCC>>CC1(C)CCCC1(C)N  96.4 ± 0.6  -15.8 ± 0.6
C=C(C)C(C)(N)CCC>>C=CC.CCCC(C)=N  102.1 ± 0.6  +17.0 ± 0.6